Computed reactions, easiest found (gas phase, no zero-point energy; products apart; closed-shell steps only; machine-learned potential, ±0.5 kcal/mol)

product, barrier, reaction energy (kcal/mol)

CC(C)COCF
CC1CCOC1.F	79.2	3.1
CC(C)C=O.CF	90.4	12.3